Easiest reactions found, calculated (electronic energies, gas phase; products apart, ions in contact; closed-shell steps only; machine-learned potential)

# C#CC1(C=C)C[SiH2]1
  C#CC1=CCC[SiH2]1   activation energy 134 ± 9 kJ/mol, energy change -149 ± 2 kJ/mol  ([1,3] shift of a group)
  C#CC1=CC[SiH2]C1   activation energy 152 ± 2 kJ/mol, energy change -151 ± 2 kJ/mol  ([1,3] shift of a group)
  C1=C2C[SiH2]C2=CC1   activation energy 226 ± 9 kJ/mol, energy change -170 ± 2 kJ/mol
  C#C/C(C=[SiH2])=C/C   activation energy 253 ± 9 kJ/mol, energy change 24 ± 2 kJ/mol
  C#C.C=C=C1C[SiH2]1   activation energy 310 ± 2 kJ/mol, energy change 180 ± 2 kJ/mol  (loss of acetylene)


# CCO/C(Cl)=C\O
  C=C.O=C(Cl)CO   activation energy 186 ± 2 kJ/mol, energy change 6 ± 2 kJ/mol  (loss of ethylene)
  C/C=[O+]/[C-](Cl)CO   activation energy 280 ± 2 kJ/mol, energy change 202 ± 2 kJ/mol  ([1,4] hydrogen shift)
  CCOC(Cl)C=O   activation energy 306 ± 2 kJ/mol, energy change -31 ± 2 kJ/mol


# C#CC(C)(Cl)CCl
  CC(=C=CCl)CCl   activation energy 231 ± 2 kJ/mol, energy change -6 ± 2 kJ/mol  ([1,3] shift of a group)
  C#C/C(C)=C/Cl.Cl   activation energy 232 ± 2 kJ/mol, energy change 56 ± 2 kJ/mol  (loss of hydrogen chloride)
  C#CC(=C)CCl.Cl   activation energy 236 ± 2 kJ/mol, energy change 66 ± 2 kJ/mol  (loss of hydrogen chloride)
  CC1(CCl)C=C1Cl   activation energy 273 ± 9 kJ/mol, energy change 74 ± 2 kJ/mol
  CC1(Cl)C/C1=C\Cl   activation energy 316 ± 9 kJ/mol, energy change 13 ± 2 kJ/mol
  C#CCC(C)(Cl)Cl   activation energy 324 ± 2 kJ/mol, energy change -7 ± 2 kJ/mol
  C#CC(C)C(Cl)Cl   activation energy 330 ± 2 kJ/mol, energy change 6 ± 2 kJ/mol
  C#CC(Cl)(Cl)CC   activation energy 350 ± 2 kJ/mol, energy change 20 ± 2 kJ/mol


# C=C(N)N(N)[C@@H]1C[C@@H]1O
  C=C([NH-])[NH+](N)C1CC1O   activation energy 204 ± 3 kJ/mol, energy change 128 ± 3 kJ/mol  ([1,3] hydrogen shift)


# CCC(CCCl)NPNC
  CCC(CCCl)N=P.CN   activation energy 201 ± 3 kJ/mol, energy change 153 ± 3 kJ/mol  (loss of methylamine)
  CCC(N)CCCl.CN=P   activation energy 213 ± 3 kJ/mol, energy change 158 ± 3 kJ/mol
  C=CC(CC)[NH2+]PNC.[Cl-]   activation energy 301 ± 3 kJ/mol, energy change 49 ± 3 kJ/mol  (loss of chloride)
  C/C=C/CCCl.CNPN   activation energy 344 ± 3 kJ/mol, energy change 72 ± 3 kJ/mol


# C=C1S[C@@H](C)N[C@]1(OC)ON
  C=C(S)C(/N=C/C)(OC)ON   activation energy 184 ± 3 kJ/mol, energy change 76 ± 3 kJ/mol
  COC1=C(C)SC(C)N1.N=O   activation energy 208 ± 3 kJ/mol, energy change 135 ± 9 kJ/mol
  C=C1SC(C)N=C1ON.CO   activation energy 210 ± 3 kJ/mol, energy change 30 ± 3 kJ/mol  (loss of methanol)
  CO[C@]1(O[NH-])N[C@H](C)[S+]=C1C   activation energy 230 ± 9 kJ/mol, energy change 177 ± 3 kJ/mol  ([1,5] hydrogen shift)
  C/C=N/C(OC)(ON)C(C)=S   activation energy 242 ± 3 kJ/mol, energy change 56 ± 3 kJ/mol


# C=C=CC(C)CC(=S)P(C)O
  C=C(S)P(C)O.C=C=C=CC   activation energy 244 ± 3 kJ/mol, energy change 148 ± 3 kJ/mol
  C=C1CC(C)CC(=S)P(C)O1   activation energy 252 ± 3 kJ/mol, energy change -91 ± 3 kJ/mol
  C=C=CC(C)CC=S.CP=O   activation energy 313 ± 3 kJ/mol, energy change 120 ± 3 kJ/mol


# C=C1CBN(C(=C)C)O1
  C=C1C=[BH-]N(C(=C)C)[OH+]1   activation energy 339 ± 3 kJ/mol, energy change 257 ± 3 kJ/mol  (hydrogen shift)